Easiest reactions found, calculated (electronic energies, gas phase; products apart; from a machine-learned potential, ±0.6 kcal/mol)

reactant: CCO/N=C(\O)[SiH2]CC
product: CCO.CC[SiH2]N=C=O
barrier: 30 kcal/mol
reaction energy: -55 kcal/mol

reactant: CCO/N=C(\O)[SiH2]CC
product: CCON([C]O)[SiH2]CC
barrier: 34 kcal/mol
reaction energy: +22 kcal/mol

reactant: CCO/N=C(\O)[SiH2]CC
product: CCON/C(O)=[SiH]/CC
barrier: 62 kcal/mol
reaction energy: +43 kcal/mol

reactant: CCO/N=C(\O)[SiH2]CC
product: C=C.CC[SiH2]C(O)N=O
barrier: 66 kcal/mol
reaction energy: +44 kcal/mol

reactant: CC/N=C(\C)OC(C)O
product: CC=O.CCNC(C)=O
barrier: 15 kcal/mol
reaction energy: +1 kcal/mol

reactant: CC/N=C(\C)OC(C)O
product: C=CO.CCNC(C)=O
barrier: 53 kcal/mol
reaction energy: +11 kcal/mol

reactant: CC/N=C(\C)OC(C)O
product: CC/N=C(\C)O.CC=O
barrier: 53 kcal/mol
reaction energy: +15 kcal/mol

reactant: CC/N=C(\C)OC(C)O
product: C=CO.CC/N=C(\C)O
barrier: 65 kcal/mol
reaction energy: +24 kcal/mol

reactant: CC/N=C(\C)OC(C)O
product: C=CO/C(C)=N/CC.O
barrier: 82 kcal/mol
reaction energy: +26 kcal/mol

reactant: CC/N=C(\C)OC(C)O
product: C.C=NC(=C)OC(C)O
barrier: 88 kcal/mol
reaction energy: +34 kcal/mol